[1,2] shift of a group, calculated barrier and reaction energy (gas phase, electronic energies; closed-shell steps only; machine-learned potential)

(barrier, reaction energy; kcal/mol)
- O=[N+]([O-])C1=CCCC1C1CC1 → O=NOC1=CCCC1C1CC1: 60 ± 1, +2 ± 1
- CC(Cl)(N=O)N=O → CN([O-])C(Cl)=[N+]=O: 60 ± 2, -8 ± 1
- O=[N+]([O-])C1=CCCC1C(F)(F)F → O=NOC1=CCCC1C(F)(F)F: 60 ± 1, 0 ± 1
- O=[N+]([O-])C1=CCCC1 → O=NOC1=CCCC1: 60 ± 1, +2 ± 1
- O=[N+]([O-])C1=CCCC1F → O=NOC1=CCCC1F: 60 ± 1, 0 ± 1
- CC(C#N)OCP → C=[PH2]OC(C)C#N: 65 ± 1, +8 ± 1